Computed reactions and their energies (electronic energies, gas phase; products apart, ions in contact; ±0.7 kcal/mol)

reaction, reaction energy (kcal/mol)
C=CN(CBr)OCOCO >> C/C=N/CBr.O=COCO  -49
C=CN(CBr)OCOCO >> C=C/N=C/Br.OCOCO  -18
C=CN(CBr)OCOCO >> C=C=NCBr.OCOCO  -9
CN[C@@](C)(Cl)C1=C(C)[C@H](N)S1 >> CNC(C)(Cl)C(=S)/C(C)=C/N  -3
CN[C@@](C)(Cl)C1=C(C)[C@H](N)S1 >> C/[NH+]=C(\C)C1=C(C)C(N)S1.[Cl-]  5
CN[C@@](C)(Cl)C1=C(C)[C@H](N)S1 >> CNC(C)(Cl)/C(S)=C(\C)C=N  6
N[C@@H]1CC2=C1[C@](F)(Cl)C2 >> C=C1CC(F)(Cl)/C1=C\N  -45
N[C@@H]1CC2=C1[C@](F)(Cl)C2 >> N=CCC1=CC(F)(Cl)C1  -40
N[C@@H]1CC2=C1[C@](F)(Cl)C2 >> C=C1CC(N)/C1=C(\F)Cl  -35
N/C(O)=C(/F)CO >> C=C(F)C(=N)O.O  -5